Loss of acetaldehyde, calculated (electronic energies, gas phase; products apart; closed-shell steps only; ±0.7 kcal/mol)

(reaction energy; kcal/mol)
CC(C)S[C@H]([C@H](C)O)N1O[SiH2]1>>CC(C)S/C=N/[SiH2]O.CC=O  -57
C=C(O)N=C=COC(C)O>>C=C(O)/N=C/C=O.CC=O  -11
C=CO/C(O)=C/CC(=C)O>>C=C(O)CC=C=O.CC=O  5
C[C@H](O)[C@@](C)(NCl)C(=N)O>>C/C(NCl)=C(\N)O.CC=O  24
C=C(O)N=C=COC(C)O>>C=C(O)N=C=CO.CC=O  15
CNC(C)=C=C(O)C(C)O>>CC=O.CNC(C)C#CO  32
C[C@@H]1O[C@H](C)[C@H](N)O1>>CC=O.C[C@H]1O[C@H]1N  35
CC=C=C(CC)SC(C)=O>>CC#CC(=S)CC.CC=O  29
C=C/C(C)=C(\O)CC(C)=O>>C=CC(=C)C(=C)O.CC=O  33
CNC(C)=C=C(O)C(C)O>>CC=O.CNC(C)=C=CO  17